Computed reactant, transition state and product (gas phase, no zero-point energy; machine-learned potential, ±0.02 eV)

COC(=O)/C(C)=N/[OH2+] → COC(=O)/C(C)=[NH+]/O ([1,2] hydrogen shift)

16
reactant, positions in Å
C -0.540 -0.444 -0.150
C -0.842 -1.767 0.449
N -0.908 0.150 -1.192
O -1.951 -0.888 -2.037
C 0.351 0.511 0.700
O 0.170 0.544 1.878
O 1.218 1.150 -0.038
C 2.104 2.041 0.701
H -1.538 -2.338 -0.154
H 0.093 -2.313 0.569
H -1.243 -1.584 1.445
H -2.763 -0.356 -2.092
H -1.554 -0.870 -2.924
H 2.711 1.453 1.382
H 1.508 2.763 1.251
H 2.709 2.519 -0.057

16
transition state, 1.46 eV above the reactant
C -0.516 -0.543 -0.098
C -0.833 -1.843 0.525
N -0.912 -0.103 -1.215
O -2.035 -1.006 -1.970
C 0.386 0.433 0.683
O 0.467 0.314 1.868
O 0.957 1.302 -0.113
C 1.817 2.270 0.556
H -1.534 -2.420 -0.064
H 0.101 -2.385 0.674
H -1.233 -1.633 1.518
H -1.671 0.181 -2.076
H -1.515 -1.475 -2.648
H 2.570 1.741 1.130
H 1.211 2.892 1.206
H 2.260 2.846 -0.244

16
product, -1.21 eV relative to the reactant
C -0.500 -0.698 -0.028
C -1.014 -1.846 0.734
N -0.669 -0.534 -1.288
O -1.375 -1.427 -2.021
C 0.306 0.383 0.665
O 0.530 0.319 1.835
O 0.688 1.315 -0.194
C 1.492 2.388 0.379
H -1.693 -2.452 0.146
H -0.162 -2.443 1.061
H -1.498 -1.475 1.636
H -0.282 0.288 -1.748
H -1.323 -1.144 -2.945
H 2.389 1.959 0.813
H 0.910 2.897 1.138
H 1.724 3.041 -0.451

Changing bonds at start, saddle and product (Å; atoms numbered as listed): O4-H12 0.97, 1.25, 2.05; N3-H12 2.12, 1.18, 1.02